Ring closure (ring of 6), calculated barrier (gas phase, electronic energies; closed-shell steps only)

(barrier; kJ/mol)
- C=C/C=C\c1ccncc1 → C1=CCC2C=NC=CC2=C1: 233 ± 9
- C/C(=C/c1ccc(Cl)cc1)[N+](=O)[O-] → CC1=[N+]([O-])OC2C=C(Cl)C=CC2=C1: 159 ± 4
- C/C=C/C=C\C#N → CC1C=CC=C=N1: 242 ± 2
- CC#C/C(C)=C\C=O → CC1=C=C(C)OC=C1: 128 ± 1
- NC/C=C\C=C\Br → BrC1[CH-]C=CC[NH2+]1: 175 ± 2
- C=C=C=C(O)/C=C/C → CC1C=C(O)C#CC1: 188 ± 1
- N#C/C=C\C=C\S → SC1C=CC=C=N1: 237 ± 2
- COC(=O)/C=C\C=C\c1ccco1 → COC1=CC=CC(c2ccco2)O1: 143 ± 2
- O=C(O)/C=C\C=C\CF → OC1=CC=CC(CF)O1: 133 ± 3
- CS(=O)/C=C\C=C\C=O → C[S+]1C=C[CH-]C(C=O)O1: 148 ± 3
- C#C/C(C)=C\c1ccco1 → CC1=C=CC2C=COC2=C1: 183 ± 2
- C=C(OCN)C(C)=C=O → C=C1OC[NH2+]C([O-])=C1C: 42 ± 3